Isomers by computed energy, kcal/mol (gas phase, electronic energies; best shapes found; ±0.6 kcal/mol)

C=C(N)C(CF)NCN  0
C=C([NH3+])[C-](CF)NCN  48
C=C(N)C([CH-]F)[NH2+]CN  62

CN(N)/C(NN)=C(/S)C=O  0
CN(N)/C(=[NH+]\N)C([S-])C=O  5
C[NH+](N)/C(NN)=C(/[S-])C=O  13

CC(F)C(C)(C)C(=O)O  0
CC(C)C(C)(F)C(=O)O  2
CC(C)C1(F)CC1(O)O  42

NC1=NCC=CO1  0
C=C1CNC(=N)O1  1
C#CCNC(N)=O  10
C#CC/N=C(\N)O  24
C#CCNC(=N)O  26
C=C=COC(=N)N  31
C#CC[NH2+]C(=N)[O-]  41